Isomers by computed energy, kJ/mol (electronic energies, gas phase; best shapes found)

O=C/C=C/c1ccccc1 < O=C=CCc1ccccc1 < O=C1C=C[C@@H]2C=CC=C[C@H]12 < O=C1C=C[C@@H]2C=CC=C[C@@H]12 < O=C=C/C=C1/C=CC=CC1 < O[C]/C=C\c1ccccc1
0, 27 ± 2, 58 ± 2, 97 ± 2, 130 ± 2, 232 ± 2

O=C1CCCC(=O)O1 < O=CC1CCC(=O)O1 < O=C1C=CCC(O)O1 < O=C1CCC=C(O)O1 < O=C=CCCC(=O)O < O=C1C=CCC1(O)O < C=CC(=O)OC(=C)O < O=C=CCC=C(O)O
0, 67 ± 1, 69 ± 1, 72 ± 1, 85 ± 1, 91 ± 1, 153 ± 1, 193 ± 1

CC1=C(F)CCCO1 < C=CCC(F)C(C)=O < C/C=C(\F)CCC=O < C=COC(C)C(=C)F < C=C=C(F)CCCO
0, 6 ± 2, 11 ± 2, 88 ± 2, 135 ± 2

CC#CCC(=C=O)C#N < C=C=C(C)N=C=C=C=O < C=C=C(C)OC#CC#N
0, 83 ± 3, 160 ± 3